Calculated relative energies of isomers, kcal/mol (gas phase, electronic energies; best shapes found; ±0.8 kcal/mol)

O=C(S)/C=C/C(O)c1ccco1 < OC(=S)/C=C/C(O)c1ccco1 < O=C(S)[C@@H]1C[C@]1(O)c1ccco1 < O=C(S)C[C@@H]1O[C@@H]1c1ccco1
0.0, 0.7, 3.3, 10.6